Calculated reactions, lowest barriers found (gas phase, no zero-point energy; reactants and products apart; closed-shell steps only)

From CC=C=C1CCCN=C1C

| product | reaction energy (kcal/mol) | barrier (kcal/mol) |
|---|---|---|
| C/C=C/C1=C(C)N=CCC1 | -11.9 ± 0.7 | 59.4 ± 0.7 |


From CB1OCCOC1=N

| product | reaction energy (kcal/mol) | barrier (kcal/mol) |
|---|---|---|
| CB1OCCO1.[C-]#[NH+] | -0.9 ± 0.6 | 26.8 ± 0.6 |
| C[BH-](C#[NH+])OCC=O | 42.1 ± 0.6 | 68.9 ± 0.6 |
| C=COB(C)C(N)=O | -1.1 ± 0.6 | 74.3 ± 0.6 |
| C=COC(=N)B(C)O | 4.4 ± 0.6 | 86.6 ± 0.6 |


From CCCC(CCF)C(O)O

| product | reaction energy (kcal/mol) | barrier (kcal/mol) |
|---|---|---|
| CCCC(C=O)CCF.O | 11.6 ± 0.7 | 47.3 ± 0.7 |
| C=CC(CCC)C(O)O.F | 11.2 ± 0.7 | 63.5 ± 0.7 |
| CCCCCCF.O=CO | 1.0 ± 0.7 | 81.9 ± 0.7 |
| C=C.CC(CCF)C(O)O | 24.9 ± 0.7 | 94.2 ± 2.1 |


From CC(=N)C(O)(O)C(=O)Br

| product | reaction energy (kcal/mol) | barrier (kcal/mol) |
|---|---|---|
| Br.CC(=N)C(=O)O.[C-]#[O+] | 5.2 ± 0.7 | 23.9 ± 0.7 |
| CC(=N)C(=O)C(=O)Br.O | 16.1 ± 0.6 | 45.2 ± 0.6 |
| C=C1NC(O)(Br)C1(O)O | 25.4 ± 0.6 | 72.1 ± 0.7 |


From CCBOC.N[SiH](N)CO

| product | reaction energy (kcal/mol) | barrier (kcal/mol) |
|---|---|---|
| C.CCBO[Si](N)(N)CO | -51.6 ± 0.7 | 67.7 ± 0.7 |


From NS/C=C(\F)OCO

| product | reaction energy (kcal/mol) | barrier (kcal/mol) |
|---|---|---|
| C=O.NSCC(=O)F | -8.0 ± 0.6 | 27.2 ± 0.6 |
| C=O.NS/C=C(/O)F | 14.3 ± 0.6 | 51.0 ± 0.6 |